Easiest reactions found, calculated (gas phase, electronic energies; from a machine-learned potential, ±0.5 kcal/mol)

{
 "reactant": "CN=C=CNC=O",
 "reactions_kcal_mol": [
  {
   "product": "CN=C=C/N=C/O",
   "barrier": 46,
   "reaction_energy": 9,
   "type": "[1,3] hydrogen shift"
  },
  {
   "product": "C/N=C\\C=N\\C=O",
   "barrier": 73,
   "reaction_energy": 0,
   "type": "[1,3] hydrogen shift"
  }
 ]
}